Calculated reaction energies (electronic energies, gas phase; reactants and products apart; closed-shell steps only)

# CSNC=O.Cc1cn(C)nc1C

| product | reaction energy (kcal/mol) | kind |
|---|---|---|
| CS/N=C\O[C@H]1[C@H](C)C(C)=NN1C | 19.5 ± 0.9 | addition |


# O=C1O[C@H]2C[C@@H]1[C@H]2O

| product | reaction energy (kcal/mol) | kind |
|---|---|---|
| O=CC1CC=C(O)O1 | 3.4 ± 0.3 |  |
| O=C1C=CC(CO)O1 | -15.8 ± 0.3 |  |
| C=COC(=O)/C=C/O | -0.7 ± 0.3 |  |


# C[C@H](Br)[C@](N)(CO)C(C)(C)S

| product | reaction energy (kcal/mol) | kind |
|---|---|---|
| CC(C)(S)C(N)(CO)CCBr | -0.9 ± 0.8 |  |
| CC(C)=S.C[C@H](Br)[C@H](N)CO | 12.0 ± 0.8 |  |
| C=O.C[C@H](Br)[C@@H](N)C(C)(C)S | 16.2 ± 0.8 | loss of formaldehyde |
| CC(C)(S)C(=N)CO.CCBr | 11.8 ± 0.8 |  |


# CNC(C=O)/N=C(\C)O

| product | reaction energy (kcal/mol) | kind |
|---|---|---|
| CNC(C=O)NC(C)=O | -12.3 ± 0.6 | [1,3] hydrogen shift |
| CNC1=NC(C)(O)OC1 | -15.5 ± 0.6 |  |
| C=C(O)N1[C@@H](NC)[C@H]1O | 28.1 ± 0.6 |  |
| C=N.CC(O)/N=C/C=O | 28.6 ± 0.6 |  |


# C=C1O[Si@]1(C)[C@@]1(F)CO1

| product | reaction energy (kcal/mol) | kind |
|---|---|---|
| C=C(F)O[Si]1(C)OC1=C | -43.1 ± 0.6 |  |
| C#C[Si@](C)(O)[C@@]1(F)CO1 | -28.9 ± 0.6 |  |
| C[Si]1(F)C(=O)CCC1=O | -77.5 ± 0.6 |  |
| C=C(CC(=O)F)/[O+]=[Si-]/C | -39.0 ± 0.6 |  |
| C=C(O)[Si](=C)C1(F)CO1 | 30.6 ± 0.6 |  |


# CSC(Cl)CBr.O=CB(O)CF

| product | reaction energy (kcal/mol) | kind |
|---|---|---|
| C=O.CSC(Cl)(CBr)B(O)CF | -3.5 ± 0.8 |  |
| CSC(C)Cl.OB(Br)CF.[C-]#[O+] | -33.4 ± 0.8 | loss of carbon monoxide |
| CC=O.OB(CF)SC(Cl)CBr | -25.5 ± 0.8 |  |